Easiest reactions found, calculated (gas phase, electronic energies; reactants and products apart; from a machine-learned potential)

reactant: C=C=CO.CBC
product: CB(C)C/C=C/O
reaction energy: -48.2 ± 0.5 kcal/mol
barrier: -1.0 ± 0.5 kcal/mol

reactant: C=C=CO.CBC
product: C=CC(O)B(C)C
reaction energy: -43.0 ± 0.5 kcal/mol
barrier: 5.9 ± 0.5 kcal/mol

reactant: C=C=CO.CBC
product: C=C(BC)C(C)O
reaction energy: -39.1 ± 0.5 kcal/mol
barrier: 13.2 ± 0.5 kcal/mol

reactant: C=C=CO.CBC
product: CBC/C(C)=C/O
reaction energy: -39.6 ± 0.5 kcal/mol
barrier: 18.4 ± 0.5 kcal/mol

reactant: C=C=CO.CBC
product: CB(C)C=C=CO.[H][H]
reaction energy: -3.3 ± 0.5 kcal/mol
barrier: 23.3 ± 0.5 kcal/mol

reactant: C=C=CO.CBC
product: C=C=C(O)B(C)C.[H][H]
reaction energy: -4.8 ± 0.5 kcal/mol
barrier: 24.6 ± 0.5 kcal/mol

* * *

reactant: C=C=CNC(C)=O.CCO
product: C=CC(NC(C)=O)OCC
reaction energy: -31.6 ± 0.7 kcal/mol
barrier: 52.5 ± 0.7 kcal/mol

reactant: C=C=CNC(C)=O.CCO
product: CCO/C(C)=C\NC(C)=O
reaction energy: -35.7 ± 0.7 kcal/mol
barrier: 53.1 ± 0.7 kcal/mol

* * *

reactant: C=C=CC(C)(C)C.CCO
product: C=C(CC(C)(C)C)OCC
reaction energy: -33.4 ± 0.4 kcal/mol
barrier: 53.0 ± 0.4 kcal/mol

reactant: C=C=CC(C)(C)C.CCO
product: CCOC/C=C\C(C)(C)C
reaction energy: -21.7 ± 0.4 kcal/mol
barrier: 56.0 ± 0.5 kcal/mol

* * *

reactant: C=C=CCC=C.CCO
product: C=C=CCC(C)OCC
reaction energy: -19.9 ± 0.4 kcal/mol
barrier: 50.5 ± 0.4 kcal/mol

reactant: C=C=CCC=C.CCO
product: C=CCCC(=C)OCC
reaction energy: -34.6 ± 0.4 kcal/mol
barrier: 52.0 ± 0.4 kcal/mol

reactant: C=C=CCC=C.CCO
product: C=C=CCCCOCC
reaction energy: -17.0 ± 0.4 kcal/mol
barrier: 56.1 ± 0.4 kcal/mol

* * *

reactant: C=C=CCCO.CCO
product: CCO/C(C)=C/CCO
reaction energy: -33.0 ± 0.4 kcal/mol
barrier: 48.3 ± 0.4 kcal/mol

reactant: C=C=CCCO.CCO
product: C=C(CCCO)OCC
reaction energy: -34.1 ± 0.4 kcal/mol
barrier: 50.5 ± 0.4 kcal/mol

reactant: C=C=CCCO.CCO
product: C=CC(CCO)OCC
reaction energy: -28.6 ± 0.4 kcal/mol
barrier: 52.8 ± 0.4 kcal/mol

reactant: C=C=CCCO.CCO
product: CCOC/C=C/CCO
reaction energy: -26.8 ± 0.4 kcal/mol
barrier: 55.7 ± 0.4 kcal/mol

* * *

reactant: C=C=CC(=O)O.CCO
product: C=C(CC(=O)O)OCC
reaction energy: -33.0 ± 0.4 kcal/mol
barrier: 35.7 ± 0.4 kcal/mol

reactant: C=C=CC(=O)O.CCO
product: CCO/C(C)=C/C(=O)O
reaction energy: -39.0 ± 0.4 kcal/mol
barrier: 45.1 ± 0.4 kcal/mol

reactant: C=C=CC(=O)O.CCO
product: C=C=CC(=O)OCC.O
reaction energy: -4.1 ± 0.4 kcal/mol
barrier: 48.3 ± 0.4 kcal/mol

* * *

reactant: C=C=C.CCO
product: C=C(C)OCC
reaction energy: -36.2 ± 0.3 kcal/mol
barrier: 47.9 ± 0.3 kcal/mol

reactant: C=C=C.CCO
product: C=CCOCC
reaction energy: -25.9 ± 0.3 kcal/mol
barrier: 54.1 ± 0.3 kcal/mol

reactant: C=C=C.CCO
product: C=C(O)CCC
reaction energy: -42.6 ± 0.3 kcal/mol
barrier: 69.2 ± 2.1 kcal/mol

* * *

reactant: C=C=CB(O)O.CCO
product: C=C(CB(O)O)OCC
reaction energy: -32.3 ± 0.7 kcal/mol
barrier: 43.7 ± 0.6 kcal/mol

reactant: C=C=CB(O)O.CCO
product: CCO/C(C)=C/B(O)O
reaction energy: -32.7 ± 0.7 kcal/mol
barrier: 45.1 ± 0.7 kcal/mol

reactant: C=C=CB(O)O.CCO
product: CCOC/C=C\B(O)O
reaction energy: -22.8 ± 0.7 kcal/mol
barrier: 57.4 ± 0.7 kcal/mol

reactant: C=C=CB(O)O.CCO
product: C=C=CB(O)OCC.O
reaction energy: -1.5 ± 0.6 kcal/mol
barrier: 70.9 ± 0.7 kcal/mol

* * *

reactant: C=C=COC(C)=O.CCO
product: C=CC(OCC)OC(C)=O
reaction energy: -36.2 ± 0.4 kcal/mol
barrier: 46.7 ± 0.4 kcal/mol

reactant: C=C=COC(C)=O.CCO
product: CCOC/C=C/OC(C)=O
reaction energy: -29.8 ± 0.4 kcal/mol
barrier: 46.8 ± 0.4 kcal/mol

reactant: C=C=COC(C)=O.CCO
product: C=C(COC(C)=O)OCC
reaction energy: -36.7 ± 0.4 kcal/mol
barrier: 49.6 ± 0.4 kcal/mol

* * *

reactant: C=C=CCF.CCO
product: CCO/C(C)=C/CF
reaction energy: -35.5 ± 0.6 kcal/mol
barrier: 50.4 ± 0.6 kcal/mol

reactant: C=C=CCF.CCO
product: C=CC(CF)OCC
reaction energy: -27.8 ± 0.6 kcal/mol
barrier: 55.0 ± 0.6 kcal/mol

* * *

reactant: C=C=CCN.CCO
product: CCO/C(C)=C/CN
reaction energy: -33.5 ± 0.6 kcal/mol
barrier: 48.7 ± 0.6 kcal/mol

reactant: C=C=CCN.CCO
product: C=C(CCN)OCC
reaction energy: -34.8 ± 0.6 kcal/mol
barrier: 49.1 ± 0.6 kcal/mol

reactant: C=C=CCN.CCO
product: CCOC/C=C\CN
reaction energy: -23.2 ± 0.6 kcal/mol
barrier: 54.7 ± 0.6 kcal/mol

reactant: C=C=CCN.CCO
product: C=C(CC)C(O)CN
reaction energy: -39.3 ± 0.6 kcal/mol
barrier: 80.7 ± 0.7 kcal/mol

* * *

reactant: C=C=CCO.CCO
product: C=C(CCO)OCC
reaction energy: -33.4 ± 0.4 kcal/mol
barrier: 47.4 ± 0.4 kcal/mol

reactant: C=C=CCO.CCO
product: CCOC/C=C\CO
reaction energy: -23.5 ± 0.4 kcal/mol
barrier: 53.2 ± 0.4 kcal/mol

reactant: C=C=CCO.CCO
product: CCOC/C=C/CO
reaction energy: -25.6 ± 0.3 kcal/mol
barrier: 53.3 ± 0.4 kcal/mol